Computed activation energies (gas phase, no zero-point energy; closed-shell steps only; from a machine-learned potential, ±3 kJ/mol)

CNC1CC/C(=C(\C)O)C1

| product | barrier (kJ/mol) |
|---|---|
| C.CNC1CCC(=C=O)C1 | 384 |
| C/N=C\CC/C(C)=C(\C)O | 413 |

* * *

C/C=N/C(F)/N=C/Cl

| product | barrier (kJ/mol) |
|---|---|
| CC#N.F/C=N\CCl | 189 |
| CC/N=C\F.N#CCl | 223 |
| C=C/N=C/N=C/Cl.F | 253 |
| C=CNC(F)/N=C/Cl | 295 |